Isomers, calculated energies in kJ/mol (gas phase, electronic energies; best shapes found; machine-learned potential, ±2 kJ/mol)

CC1=CC(C)S1  0
C=C[C@H]1S[C@@H]1C  2
C=C=CC(C)S  70

C=C/N=C1/CSC1Cl  0
C=C/N=C1\CSC1Cl  1
Cl[C@H]1SC[C@@]12CC=N2  23
ClCSCC1=CC=N1  181

C/C=C(/C)CC(C)SC  0
C=C(CC)CC(C)SC  9
CC[C@@]1(C)C[C@H](SC)C1  16

C=CN(N)C(=C)C#N  0
C=CN1NC(=N)C1=C  74
C=C=C=NC/C=N\N  150